Computed activation energies (electronic energies, gas phase; ±3 kJ/mol)

reaction, barrier (kJ/mol)
COC(=S)C[C@@H](CO)[C@H](C)Br>>CO[C@]1(S)C[C@H]([C@H](C)Br)CO1,141
COC(=S)C[C@@H](CO)[C@H](C)Br>>CO[C@@]1(S)C[C@H]([C@H](C)Br)CO1,171
COC(=S)C[C@@H](CO)[C@H](C)Br>>CO.C[C@H](Br)[C@@H]1COC(=S)C1,217
COC(=S)C[C@@H](CO)[C@H](C)Br>>Br.C=CC(CO)CC(=S)OC,249
COC(=S)C[C@@H](CO)[C@H](C)Br>>C=C(S)OC.CC(Br)/C=C/O,264
COC(=S)C[C@@H](CO)[C@H](C)Br>>CO.OC[C@@H]1CC(=S)C[C@@H]1Br,368
COC(=S)C[C@@H](CO)[C@H](C)Br>>C=O.COC(=S)CCC(C)Br,399